Calculated reactions, lowest barriers found (gas phase, no zero-point energy; products apart; closed-shell steps only; from a machine-learned potential)

CCC(C)(S)CS/C(F)=N/N
* CC[C@](C)([S-])CS[C@H](F)N=[NH2+], Ea = 50.6 ± 2.1 kcal/mol, reaction energy +48.8 ± 2.1 kcal/mol
* C=C(CC)CS/C(F)=N/N.S, Ea = 66.5 ± 0.8 kcal/mol, reaction energy +21.7 ± 0.8 kcal/mol
* CCC(C)=S.[CH2-][SH+]/C(F)=N/N, Ea = 76.5 ± 0.8 kcal/mol, reaction energy +80.8 ± 0.8 kcal/mol
* CC.CC(=S)CS/C(F)=N/N, Ea = 86.7 ± 2.2 kcal/mol, reaction energy +19.4 ± 0.8 kcal/mol
* C.CCC(=S)CS/C(F)=N/N, Ea = 89.0 ± 2.2 kcal/mol, reaction energy +18.0 ± 0.8 kcal/mol


CC1=CN[C@H](C)[C@@H](F)C1
* CC1=CNC(C)=CC1.F, Ea = 62.2 ± 0.6 kcal/mol, reaction energy +8.2 ± 0.6 kcal/mol
* C/C=C/F.C=C(C)C=N, Ea = 66.8 ± 0.6 kcal/mol, reaction energy +39.2 ± 0.6 kcal/mol
* CC1=C[NH2+]C(C)[C-](F)C1, Ea = 78.2 ± 0.6 kcal/mol, reaction energy +76.9 ± 0.7 kcal/mol
* C[C@]12CN[C@H](C1)[C@@H](F)C2, Ea = 114.7 ± 0.6 kcal/mol, reaction energy -1.6 ± 0.6 kcal/mol


CC=C=C(N)C(CC)CC
* C/C=C\C(=N)C(CC)CC, Ea = 57.0 ± 0.7 kcal/mol, reaction energy -15.3 ± 0.7 kcal/mol
* C.C#CC(=N)C(CC)CC, Ea = 86.8 ± 0.7 kcal/mol, reaction energy +18.4 ± 0.7 kcal/mol


CC/C(C)=C(/SS)C(C)CO
* C/C=C(\SS)C(C)CC.C=O, Ea = 48.6 ± 0.8 kcal/mol, reaction energy +20.1 ± 0.8 kcal/mol
* C=C(CC)C(=S)C(C)CO.S, Ea = 55.0 ± 0.8 kcal/mol, reaction energy +20.6 ± 0.8 kcal/mol
* CC[C@H](C)C1([C@H](C)CO)SS1, Ea = 58.0 ± 2.1 kcal/mol, reaction energy -1.1 ± 0.8 kcal/mol
* CC[C@]1(C)OC[C@@H](C)[C@@H]1SS, Ea = 62.2 ± 0.8 kcal/mol, reaction energy -11.0 ± 0.8 kcal/mol
* C=C(C)/C(SS)=C(/C)CC.O, Ea = 70.3 ± 0.8 kcal/mol, reaction energy +10.1 ± 0.8 kcal/mol
* C=O.CC/C(C)=C(\CC)SS, Ea = 94.2 ± 0.8 kcal/mol, reaction energy +20.2 ± 0.8 kcal/mol